Computed reactions, easiest found (electronic energies, gas phase; reactants and products apart; closed-shell steps only; from a machine-learned potential, ±0.03 eV)

C[C@H]1C[C@](Cl)(CF)C(=O)N1
- C[C@H]1C[C@](Cl)(CF)C(O)=N1: activation energy 2.44 eV; reaction energy +0.50 eV  ([1,3] hydrogen shift)
- CC1C/C(=C\F)C(=O)N1.Cl: activation energy 2.62 eV; reaction energy +0.67 eV  (loss of hydrogen chloride)
- CC1C=C(CF)C(=O)N1.Cl: activation energy 2.72 eV; reaction energy +0.59 eV  (loss of hydrogen chloride)
- C=CCC(Cl)(CF)C(=N)O: activation energy 3.36 eV; reaction energy +1.24 eV
- C=CCC(Cl)(CF)C(N)=O: activation energy 3.68 eV; reaction energy +0.66 eV
- CC(=N)CC(Cl)(C=O)CF: activation energy 4.01 eV; reaction energy +1.25 eV
- C/C=C/C(Cl)(CF)C(N)=O: activation energy 4.21 eV; reaction energy +0.64 eV
- CC(=O)C(Cl)(CF)CC=N: activation energy 4.47 eV; reaction energy +1.19 eV
- C[C@@H](C[C@H](Cl)CF)N=C=O: activation energy 4.62 eV; reaction energy +0.49 eV


CCC(Cl)(C=N)N(C)NC
- C=C.CNN(C)/C(Cl)=C/N: activation energy 2.98 eV; reaction energy +1.39 eV  (loss of ethylene)
- C=N.CCC(Cl)(C=N)NC: activation energy 3.28 eV; reaction energy -0.13 eV


C=C1CC=NC1.FC1=NN2CC12
- CC1(N2C(F)=C3CN32)CC=NC1: activation energy 2.63 eV; reaction energy +0.65 eV  (addition)